Calculated relative energies of isomers, kcal/mol (electronic energies, gas phase; best shapes found; from a machine-learned potential)

| isomer | energy |
|---|---|
| C=C1CC[C@H](C)[C@]1(C)S | 0.0 |
| C=C(C)C1(C)SC1(C)C | 9.6 ± 0.6 |
| C=C(C)C(C)(S)C(=C)C | 18.3 ± 0.6 |
| CC1=CC(C)(C)C1(C)S | 18.7 ± 0.6 |
| C=C1CC(C)(C)C1(C)S | 18.8 ± 0.6 |

| isomer | energy |
|---|---|
| C=C1CC[C@H](C)C[C@@H]1F | 0.0 |
| C=C(C)CC(F)C(=C)C | 20.4 ± 0.6 |
| C=CCCC(=C)C(C)F | 23.8 ± 0.6 |
| F[C@H]1C[C@@H]2CC[C@@H]1CC2 | 114.2 ± 0.6 |

| isomer | energy |
|---|---|
| C#CP(N)F | 0.0 |
| NP1=CC=1F | 34.3 ± 0.4 |
| NC1P=C1F | 43.9 ± 0.4 |
| N/P=C\[C]F | 57.4 ± 0.4 |
| N/P=C/[C]F | 58.1 ± 0.4 |

| isomer | energy |
|---|---|
| C=C(C)CC(C)Cl | 0.0 |
| C=C(C)C(Cl)CC | 0.2 ± 0.5 |
| C=C(C)C(C)CCl | 2.2 ± 0.5 |
| CC1(C)CC1CCl | 7.5 ± 0.5 |
| C[C@H]1C[C@]1(C)CCl | 7.5 ± 0.5 |

| isomer | energy |
|---|---|
| CN=C=CC(=O)SC | 0.0 |
| CSc1cc(C)no1 | 4.0 ± 0.6 |
| CSC(=O)/C=C1/CN1 | 14.9 ± 0.6 |
| CC1=CC2(CS2)ON1 | 32.8 ± 0.6 |
| CSC1=C=C(C)NO1 | 61.7 ± 0.6 |

| isomer | energy |
|---|---|
| O[C@]12CN3C[C@H]1[C@H]2C3 | 0.0 |
| CN(C)CC=C=C=O | 27.4 ± 0.6 |
| CN1CC=C=C(O)C1 | 35.9 ± 0.6 |
| C[NH+]1CC#C[C-](O)C1 | 96.2 ± 0.6 |

| isomer | energy |
|---|---|
| C/N=C(\C/C=C(/C)Br)SC | 0.0 |
| CSC1(C/C=C(/C)Br)CN1 | 15.3 ± 0.7 |
| [CH2-]/[NH+]=C(/C/C=C(/C)Br)SC | 32.9 ± 0.7 |

| isomer | energy |
|---|---|
| C[C@]1(Cl)CO[C@H](N)S1 | 0.0 |
| CC(Cl)(CO)SC=N | 10.8 ± 0.6 |
| CC1(Cl)CONCS1 | 37.8 ± 0.6 |
| C=NOCC(C)(S)Cl | 46.8 ± 0.6 |

| isomer | energy |
|---|---|
| C[N+](C)=Cc1ccccc1 | 0.0 |
| C=[N+](C)Cc1ccccc1 | 8.8 ± 0.7 |
| C=[N+](C)/C=C1/C=CC=CC1 | 37.9 ± 0.7 |
| C[NH+](C)[C]c1ccccc1 | 71.4 ± 2.1 |

| isomer | energy |
|---|---|
| C=C(O)C#CC(N)=O | 0.0 |
| C=C=C=C(O)C(N)=O | 5.6 ± 0.6 |
| C=C(O)C#CC(=N)O | 11.1 ± 0.6 |
| C=C1O/C1=C/C(N)=O | 13.5 ± 0.6 |